Substituent effects on [R]C(O)C[SiH3], computed (gas phase, no zero-point energy; products apart; closed-shell steps only; lowest routes found; ±0.5 kcal/mol)

R = chloromethyl: OC(C[SiH3])CCl → C[SiH3].O=CCCl

barrier relative to R = H, reaction energy (kcal/mol)
- H  0  16
- 2-thienyl  -3  9
- formyl  3  19
- cyclopropyl  -5  10
- chloromethyl  -1  17
(R = H: 89 kcal/mol)